Calculated reaction energies (gas phase, electronic energies; products apart; closed-shell steps only; ±3 kJ/mol)

Start: CC(=O)/C(O)=C/C(C)O

| product | reaction energy (kJ/mol) |
|---|---|
| C.CC(=O)C(=O)/C=C/O | +57 |
| C.CC(=O)C(=O)/C=C\O | +26 |
| CC(=O)[C@@H](O)[C@H]1O[C@H]1C | +77 |
| C.CC(=O)/C(O)=C/C=O | +28 |
| C=C(O)C(C)=O.CC=O | +65 |

Start: CCO/N=C(\C)C(C)Cl

| product | reaction energy (kJ/mol) |
|---|---|
| C=C/C(C)=N/OCC.Cl | +75 |
| C=C.C[C@H](Cl)[C@@H](C)N=O | +159 |
| C=C.C[C@@H](Cl)[C@@H](C)N=O | +160 |
| CCON/C(C)=C(\C)Cl | +66 |
| C=C(N=O)C(C)Cl.CC | +141 |

Start: CN1CCOC1(C)N=O

| product | reaction energy (kJ/mol) |
|---|---|
| C=C(N=O)N(C)CCO | +62 |
| CN1CC[N+](=O)C1(C)[O-] | +69 |
| C/N=C\CO/C(C)=N\O | -9 |
| C=NC.CC1=NOCO1 | +14 |

Start: N=C(CBr)NC(Br)=C=C=O

| product | reaction energy (kJ/mol) |
|---|---|
| N#CCBr.N=C(Br)C=C=O | +9 |
| N/C(CBr)=N/C(Br)=C=C=O | +11 |
| N=C(CBr)/N=C(\Br)C=C=O | -34 |

Start: C=C[C@@](O)(OO)[C@H](C)O

| product | reaction energy (kJ/mol) |
|---|---|
| C=CC(=O)C(C)O.OO | +53 |
| C.C=CC(O)(C=O)OO | +61 |

Start: CC(O)(C#CCCl)CO

| product | reaction energy (kJ/mol) |
|---|---|
| CC(=C=C=CCl)CO.O | +92 |
| C=C(C#CCCl)CO.O | +64 |
| CC1(CO)O/C1=C/CCl | +10 |
| CC1(O)CO/C1=C/CCl | -36 |
| C#CCCl.CC(=O)CO | +56 |
| CC1(O)C=C(CCl)OC1 | -107 |